Calculated start, saddle point and product (gas phase, electronic energies; machine-learned potential, ±0.02 eV)

C=C1SC12C=CC=C2 → C#CSC1=CCC=C1

14
reactant, positions in Å
C 0.74 -1.21 2.26
C 0.64 -1.22 0.94
S 0.93 -2.15 -0.49
C 0.19 -0.44 -0.21
C -1.23 -0.22 -0.55
C -1.32 0.96 -1.19
C 0.02 1.55 -1.32
C 0.93 0.73 -0.75
H 1.15 -2.05 2.79
H 0.40 -0.35 2.81
H -2.02 -0.91 -0.30
H -2.22 1.42 -1.56
H 0.24 2.49 -1.80
H 1.99 0.85 -0.67

14
transition state, 2.61 eV above the reactant
C -0.30 1.83 -0.33
C 0.46 1.43 -1.26
S 1.25 0.22 -2.16
C 0.69 -0.83 -0.86
C 1.33 -0.73 0.46
C 0.35 -0.70 1.39
C -0.95 -0.70 0.68
C -0.68 -0.99 -0.68
H -0.64 2.74 0.10
H -0.82 0.70 0.31
H 2.39 -0.63 0.61
H 0.46 -0.60 2.45
H -1.90 -0.84 1.17
H -1.41 -0.95 -1.48

14
product, 0.56 eV relative to the reactant
C 1.56 3.02 -1.29
C 1.13 1.93 -1.62
S 0.57 0.44 -2.14
C -0.02 -0.24 -0.63
C 0.63 -0.08 0.68
C -0.04 -0.83 1.57
C -1.18 -1.54 0.90
C -1.07 -1.08 -0.53
H 1.93 3.97 -1.01
H -2.15 -1.28 1.33
H 1.49 0.54 0.85
H 0.18 -0.92 2.62
H -1.08 -2.62 0.98
H -1.74 -1.37 -1.32

Bond lengths, start to saddle to product (Å; atoms in order): C1-H10 1.08, 1.40, 6.25; C2-C4 1.46, 2.31, 2.65; C7-H10 4.56, 1.46, 1.09


CCC(O)(Cl)CC → CCC(=O)CC.Cl (loss of hydrogen chloride)

18
reactant, positions in Å
C -1.93 0.15 -1.48
C -1.08 -0.01 -0.23
C 0.41 -0.16 -0.50
O 0.56 -1.15 -1.46
Cl 1.04 1.42 -1.18
C 1.23 -0.48 0.74
C 1.09 0.50 1.90
H -2.97 0.27 -1.20
H -1.62 1.02 -2.05
H -1.84 -0.73 -2.12
H -1.38 -0.90 0.33
H -1.22 0.85 0.43
H 1.51 -1.28 -1.61
H 0.92 -1.48 1.05
H 2.28 -0.55 0.43
H 1.33 1.51 1.58
H 0.08 0.49 2.31
H 1.78 0.23 2.70

18
transition state, 1.29 eV above the reactant
C -2.00 -0.04 -1.44
C -1.17 -0.13 -0.18
C 0.27 -0.42 -0.40
O 0.61 -0.80 -1.57
Cl 1.89 1.57 -1.23
C 1.19 -0.55 0.76
C 1.04 0.49 1.86
H -3.02 0.21 -1.20
H -1.59 0.73 -2.10
H -1.99 -0.99 -1.99
H -1.54 -0.89 0.52
H -1.19 0.81 0.38
H 1.52 -0.39 -1.71
H 0.94 -1.55 1.15
H 2.21 -0.59 0.39
H 1.24 1.47 1.44
H 0.04 0.47 2.30
H 1.76 0.29 2.65

18
product, 0.05 eV relative to the reactant
C -2.26 -0.43 -1.24
C -1.36 -0.70 -0.05
C 0.09 -0.36 -0.31
O 0.47 -0.03 -1.41
Cl 3.43 0.85 -1.66
C 1.02 -0.39 0.88
C 1.11 1.01 1.50
H -3.30 -0.68 -0.99
H -2.22 0.62 -1.53
H -1.96 -1.02 -2.10
H -1.38 -1.75 0.24
H -1.67 -0.15 0.83
H 2.18 0.47 -1.64
H 0.65 -1.10 1.62
H 2.00 -0.71 0.54
H 1.52 1.71 0.78
H 0.13 1.36 1.81
H 1.75 0.99 2.37

Bond lengths, start to saddle to product (Å; atoms in order): C3-Cl5 1.84, 2.70, 3.80; O4-H13 0.96, 1.01, 1.79; Cl5-H13 2.77, 2.05, 1.30